Easiest reactions found, calculated (gas phase, electronic energies; reactants and products apart; closed-shell steps only; from a machine-learned potential)

**NOC(O)(C=O)CS**

| product | reaction energy (kJ/mol) | barrier (kJ/mol) |
|---|---|---|
| O[C@@H]1NO[C@]1(O)CS | 39 ± 2 | 216 ± 2 |
| NO.O=CC(=O)CS | 72 ± 2 | 226 ± 2 |
| NO[C@@]1(CS)O[C@H]1O | 74 ± 2 | 230 ± 2 |
| O=CC(=O)O.[CH2-][SH+]N | 92 ± 2 | 259 ± 9 |

**CC(N)CN=O.Cc1nc(=O)oo1**

| product | reaction energy (kJ/mol) | barrier (kJ/mol) |
|---|---|---|
| CC1=N[C@@](O)(O/N=C/[C@@H](C)N)OO1 | -57 ± 4 | 152 ± 4 |
| CC1=[NH+][C@@]([O-])(N[C@H](C)CN=O)OO1 | 102 ± 4 | 243 ± 4 |

**C=C/C(N=C)=C(\C)C#N**

| product | reaction energy (kJ/mol) | barrier (kJ/mol) |
|---|---|---|
| C=CC1=NCN=C=C1C | 163 ± 3 | 189 ± 3 |

**CC(=O)C1=C(OC=S)SC1**

| product | reaction energy (kJ/mol) | barrier (kJ/mol) |
|---|---|---|
| C=C(C(C)=O)C(=S)OC=S | -8 ± 3 | 121 ± 3 |
| CC1=C(C(=S)OC=S)CO1 | 52 ± 3 | 144 ± 3 |
| CC(=O)C1=C(C(=O)S)SC1 | -74 ± 3 | 228 ± 3 |
| C=C1OSCOC2=C1CS2 | 73 ± 3 | 268 ± 3 |
| CCC(=C=O)C(=S)OC=S | -27 ± 3 | 309 ± 3 |

**ONC1(C[SiH3])CC=CC1**

| product | reaction energy (kJ/mol) | barrier (kJ/mol) |
|---|---|---|
| [SiH3]C[C@@]12CC[C@@H](C1)ON2 | -23 ± 3 | 216 ± 9 |
| ON[C@@]12CC[C@@H](C1)[SiH2]C2 | -73 ± 3 | 237 ± 9 |
| ON1[C@@H]2CC[C@@]1(C[SiH3])C2 | 24 ± 3 | 278 ± 9 |
| O[C@@H]1C[C@@]2(C[SiH3])C[C@@H]1N2 | -83 ± 3 | 294 ± 9 |
| C=CCC/C(=C/[SiH3])NO | 62 ± 3 | 341 ± 3 |
| C[SiH3].ON=C1CC=CC1 | 22 ± 3 | 392 ± 3 |

**C[C@@]12CO[C@@H](CN=N1)C2**

| product | reaction energy (kJ/mol) | barrier (kJ/mol) |
|---|---|---|
| C[C@@]12CO[C@@H](C=[NH+][N-]1)C2 | 55 ± 3 | 259 ± 3 |
| C=COC/C(C)=N\N=C | 92 ± 3 | 307 ± 3 |
| CC1(CO)C=CCN=N1 | 26 ± 3 | 340 ± 3 |

**OC1(/C=C(\F)Br)CC1**

| product | reaction energy (kJ/mol) | barrier (kJ/mol) |
|---|---|---|
| OC1=CC(F)(Br)CC1 | -158 ± 2 | 220 ± 9 |
| CCC(O)=C=C(F)Br | 4 ± 2 | 232 ± 9 |
| FC(Br)=C=C1CC1.O | 151 ± 2 | 320 ± 2 |
| F[C@@H](Br)[C@@H]1OC12CC2 | 65 ± 2 | 345 ± 2 |

**C[C@@](N)(Cl)[C@](C)(C#N)ON**

| product | reaction energy (kJ/mol) | barrier (kJ/mol) |
|---|---|---|
| CC(=N)C(C)(C#N)ON.Cl | 62 ± 3 | 117 ± 3 |
| CC(=N)Cl.CC(=O)C#N.N | -58 ± 3 | 232 ± 9 |
| CC(=C=N)C(C)(N)Cl.N=O | 198 ± 9 | 242 ± 3 |
| CC(=C=N)ON.CC(=N)Cl | 197 ± 3 | 250 ± 3 |
| C[C@]1([C@](C)(N)Cl)ONC1=N | 40 ± 3 | 374 ± 3 |

**O=C1BCCO1**

| product | reaction energy (kJ/mol) | barrier (kJ/mol) |
|---|---|---|
| B1CCO1.[C-]#[O+] | -40 ± 2 | 73 ± 2 |
| O=CC[BH2-]C#[O+] | -8 ± 2 | 129 ± 2 |
| B=CCOC=O | 150 ± 2 | 189 ± 2 |

**CPCC(C)(F)/C=N\CS**

| product | reaction energy (kJ/mol) | barrier (kJ/mol) |
|---|---|---|
| CPCC(C)(F)/C=[NH+]\C[S-] | 86 ± 3 | 133 ± 3 |
| CP/C=C(C)/C=N\CS.F | 47 ± 3 | 240 ± 3 |
| C=C(/C=N\CS)CPC.F | 62 ± 3 | 246 ± 3 |
| CPCC(C)(F)C/N=C\S | -41 ± 3 | 266 ± 9 |
| CPCC(C)=C=NCS.F | 76 ± 3 | 292 ± 3 |
| C.CPC/C(F)=C\N=C\S | 41 ± 3 | 338 ± 3 |

**C=C[C@@H](O)[C@@H](C)OC(=C)Cl**

| product | reaction energy (kJ/mol) | barrier (kJ/mol) |
|---|---|---|
| C=C/C(O)=C\C.CC(=O)Cl | -46 ± 3 | 170 ± 3 |
| C=C[C@H]1O[C@@](C)(Cl)O[C@@H]1C | -106 ± 3 | 209 ± 3 |
| C/C=C\O.C=COC(=C)Cl | 100 ± 3 | 259 ± 3 |
| C=C(Cl)OC(C)C(=O)CC | -64 ± 3 | 294 ± 3 |
| C=C/C=C(\C)OC(=C)Cl.O | 36 ± 3 | 317 ± 3 |
| C=C=CC(C)OC(=C)Cl.O | 97 ± 3 | 344 ± 3 |
| C#CCl.C=C[C@@H](O)[C@@H](C)O | 159 ± 3 | 348 ± 3 |

**FC1(Cl)OCCO[SiH2]1**

| product | reaction energy (kJ/mol) | barrier (kJ/mol) |
|---|---|---|
| F[C]OCCO[SiH2]Cl | 36 ± 2 | 76 ± 2 |
| F[SiH2]OCCO[C]Cl | 12 ± 2 | 98 ± 2 |
| O=C(F)[SiH2]OCCCl | -55 ± 2 | 254 ± 2 |
| ClC1=[SiH]OCCO1.F | 168 ± 2 | 272 ± 2 |
| C=CO[SiH2]C(O)(F)Cl | 24 ± 2 | 313 ± 2 |
| C=COC(F)(Cl)[SiH2]O | 30 ± 2 | 329 ± 2 |
| C[C@@H]1O[SiH2][C@@](F)(Cl)O1 | -27 ± 2 | 370 ± 2 |